Lowest calculated barriers found (gas phase, electronic energies; products apart; ±0.02 eV)

Start: CCC1=C(Cl)OCNO1

| product | reaction energy (eV) | barrier (eV) |
|---|---|---|
| C=N.CCC(=O)C(=O)Cl | -1.32 | 1.00 |
| C=NOC(CC)C(=O)Cl | -0.69 | 1.75 |


Start: CNC(O)CSC

| product | reaction energy (eV) | barrier (eV) |
|---|---|---|
| CN.CSCC=O | +0.66 | 1.71 |
| CNC=O.[CH2-][SH+]C | +2.50 | 2.52 |
| C/N=C/CSC.O | +0.46 | 2.69 |
| CNC(CO)SC | +0.21 | 3.06 |
| CNC=O.CSC | 0.00 | 3.17 |
| C/N=C/O.CSC | +0.50 | 4.26 |


Start: NC[C@@]1(N)C(=O)[C@@H]1CCl

| product | reaction energy (eV) | barrier (eV) |
|---|---|---|
| NCC(=[NH2+])/C([O-])=C/CCl | -0.52 | 0.42 |
| C=CC(=O)C(=N)CN.Cl | -0.56 | 0.63 |
| NC/C(N)=C/CCl.[C-]#[O+] | -1.00 | 1.40 |